[1,3] hydrogen shift: 15 computed examples (electronic energies, gas phase; closed-shell steps only)

reaction energy in kJ/mol
C=C1C[C@H](C)N=C(C)[C@H]1C>>C=C1C[C@H](C)NC(=C)[C@H]1C  +20 ± 3
C=C(S)[C@](F)(C[C@H](C)O)OCl>>CC(=S)[C@](F)(C[C@H](C)O)OCl  -22 ± 3
CC(=O)OCC(N)=O>>CC(=O)OCC(=N)O  +49 ± 2
CN1[C@H](N)[C@H]1[SiH2]CN>>C[NH+]1C(N)C1[SiH-]CN  +161 ± 2
C#CC(S)=C=C(C)F>>C#C/C(S)=C\C(=C)F  -69 ± 2
CC(=O)COC(C)=O>>CC(=O)O/C=C(/C)O  +37 ± 1
CC(=O)OCBr>>C=C(O)OCBr  +113 ± 2
C=C(C)N=C(O)O>>C=C(C)NC(=O)O  -74 ± 2
S=C1S[C@H]2CC[C@@H]1C2>>SC1=C2CCC(C2)S1  +219 ± 3
COC(=O)COC(C)=O>>CO/C(O)=C\OC(C)=O  +132 ± 2
NCC(=O)/N=C(\O)NO>>NCC(=O)N/C(O)=N/O  -15 ± 3
NN1CC1C#CCl>>[NH3+]N1CC1=C=[C-]Cl  +243 ± 2
CC(=O)OCC1CO1>>C=C(O)OCC1CO1  +110 ± 1
CC(=O)OCC(C)(C)C>>C=C(O)OCC(C)(C)C  +108 ± 2
CC(=O)OCc1ccco1>>C=C(O)OCc1ccco1  +117 ± 2